Computed reactions and their energies (gas phase, electronic energies; reactants and products apart; closed-shell steps only; machine-learned potential)

product, reaction energy (kJ/mol)

From OB(O)CCCl
C=C.OB(O)Cl	8 ± 2
C=C.Cl.O=BO	193 ± 2
C=CB(O)O.Cl	77 ± 2
CC(Cl)B(O)O	-8 ± 2
CCCl.O=BO	104 ± 2
C=CCl.OBO	149 ± 2


From CC(Cl)OC(F)(F)F
C=COC(F)(F)F.Cl	85 ± 2
C=CCl.OC(F)(F)F	73 ± 2
CC(F)Cl.O=C(F)F	40 ± 2
FC(F)(F)OCCCl	10 ± 2
CC=O.FC(F)(F)Cl	88 ± 2


From C1=CC2C=C2O1.FC1=NOCN1
FC1=NCON1[C@@H]1[C@H]2C=CO[C@H]21	-299 ± 4
F[C@@]12NCON1[C@H]1[C@@H]3C=CO[C@]132	-254 ± 4
FC1=NCON1[C@@H]1C[C@@H]2C=C2O1	-100 ± 4


From CS(=O)(=O)CC(Cl)Cc1ccccc1
C=C(Cl)Cc1ccccc1.CS(=O)O	118 ± 4


From CC1CCCC(=O)S1
C=CCCCC(O)=S	94 ± 2
CC(=S)CCCC=O	104 ± 2
CC1CCC=C(O)S1	63 ± 2
C/C=C/CCC(O)=S	83 ± 2
C/C=C/CCC(=O)S	75 ± 2
O=C1CCCCCS1	15 ± 2


From C/N=N/C(=C/O)NNC
C/N=N/C(=N)CO.C=N	4 ± 3


From C=C/C(BC)=C\CS[SiH3]
CBC(=C/C)/C=C/S[SiH3]	-9 ± 3
CBC(/C=C\S[SiH3])=C/C	-13 ± 3
C=CC(BC)C=C.[SiH2]=S	98 ± 3
CBC1=CCC1CS[SiH3]	29 ± 3
C=C=C(BC)C=C.[SiH3]S	122 ± 3
C=CC1(C=C)[BH-](C)[S+]1[SiH3]	7 ± 3
CBC1(/C=C/S[SiH3])CC1	26 ± 3
CBC1(/C=C\S[SiH3])CC1	22 ± 3
BCCC=C=CCS[SiH3]	98 ± 3
C/C=C1\B(C)C1CS[SiH3]	73 ± 3


From CC(Cl)C#N.O=CO
CC(Cl)C(=N)OC=O	-16 ± 2
CC(Cl)=C=NC(O)O	110 ± 2
CC(Cl)/C=N/OC=O	128 ± 2
CC(Cl)(C#N)C(O)O	-6 ± 2


From COC12ON1BN=C2CCl
COC(=O)/N=[BH-]\[N+]#CCCl	-218 ± 3
COC12ON1BN/C2=C/Cl	-74 ± 3
CON1BN=C(CCl)C1=O	-153 ± 3


From F.OCCCCCl
FCCCCCl.O	-5 ± 2


From CCCC(Cl)c1ccco1
CC/C=C/c1ccco1.Cl	60 ± 3
C[C@@H]1C[C@@H](Cl)[C@]12C=CCO2	92 ± 3
CCC/C(Cl)=C/C=C\C=O	60 ± 3
CC[C@@H]1[C@H](Cl)[C@@]12C=CCO2	135 ± 3
Cl[C@@H]1CCC[C@@H]2C=C[C@@H]1O2	248 ± 3
CCCC(Cl)C=C=CC=O	123 ± 3


From C=CN(C)C.FC(F)(F)CCCl
C=CC(F)(F)F.CC(Cl)N(C)C	-2 ± 4
C[C@@H]([C@@H](Cl)CC(F)(F)F)N(C)C	-80 ± 4
C[NH+](C)[CH-]CC(Cl)CC(F)(F)F	142 ± 4
CN(C)CCC(CCl)C(F)(F)F	-71 ± 4
CN(C)CCC(Cl)CC(F)(F)F	-83 ± 4